Computed reactions and their energies (electronic energies, gas phase; relative to separate molecules; closed-shell steps only; machine-learned potential, ±0.8 kcal/mol)

reaction, reaction energy (kcal/mol)
C=C(/C=C\P)CO>>C/C(=C\C=P)CO  -7
C=C(/C=C\P)CO>>OCC1=CCPC1  -24
C1CN2CCC12.COC(C)NP>>COC(C)(NP)C1CCNCC1  -57
N#CC1CC1.P>>N=C(P)C1CC1  -6
C=C1NC1S.N=CS/N=C\F>>N[C@@H](CC1=N[C@H]1S)S/N=C\F  -27
C=C1NC1S.N=CS/N=C\F>>F/C=N\SCNCC1=NC1S  -17
C=C1NC1S.N=CS/N=C\F>>N=CSNC(F)CC1=C(S)N1  2